Calculated relative energies of isomers, kJ/mol (gas phase, electronic energies; best shapes found; from a machine-learned potential, ±3 kJ/mol)

CC[C@@H]1P(O)[C@]1(C)C[C@@H](C)O < CC[C@H](PO)/C(C)=C/[C@@H](C)O < CC[C@H](PO)[C@@H](C)[C@H]1O[C@@H]1C
0, 14, 62

C[C@@H]1[C@@H](N)O[SiH2][C@@]1(C)C#CO < CC(=C=C=O)[C@H](C)[C@@H](N)O[SiH3] < C=C(C#CO)[C@H](C)[C@@H](N)O[SiH3]
0, 13, 90